Calculated reactions (gas phase, no zero-point energy; ±0.4 kcal/mol)

C=CC(C=C)(C(=C)[CH3:2])[O-:1]>>C=CC(C=C)(C([CH2-])=[CH2:2])[OH:1]
broken C2-H3; formed O1-H3
energy change +14.8 kcal/mol; barrier 21.3 kcal/mol

C=CC(C=C)(C(C)=[CH2:2])[O-:1]>>C=CC(C=C)(C(C)=[CH-:2])[OH:1]
broken C2-H3; formed O1-H3
energy change +21.2 kcal/mol; barrier 22.1 kcal/mol

C=CC(C=[CH2:1])(C(=C)C)[O-:2]>>C=CC(C=[CH-:1])(C(=C)C)[OH:2]
broken C1-H3; formed O2-H3
energy change +21.8 kcal/mol; barrier 23.1 kcal/mol

C=CC(C(=C)C)([CH:1]=C)[O-:2]>>C=CC(C(=C)C)([C-:1]=C)[OH:2]
broken C1-H3; formed O2-H3
energy change +21.2 kcal/mol; barrier 37.6 kcal/mol

C=CC(C=[CH2:1])(C(=C)C)[O-:2]>>C=CC1(C(=C)C)[CH-][CH2:1][O:2]1
formed C1-O2
energy change +41.7 kcal/mol; barrier 53.3 kcal/mol

C=CC(C=C)([O-:1])[C:2](=C)[CH3:3]>>C=CC(C=C)([O:1][CH3:3])[C-:2]=C
broken C2-C3; formed O1-C3
energy change +43.0 kcal/mol; barrier 86.1 kcal/mol